Calculated relative energies of isomers, kJ/mol (gas phase, electronic energies; best shapes found; from a machine-learned potential, ±2 kJ/mol)

isomer,energy
CN(C)C(Cl)C#N,0
CC(C#N)N(C)Cl,71
CN(C)C(Cl)=C=N,129
CN1CN[C]C1Cl,135

---

isomer,energy
CC1=C(C(C)C)SC1,0
C=C(C)C(S)=C(C)C,0
CC(C)=C=C(C)CS,53

---

isomer,energy
C=C=C(SC)/C(C)=C/CC,0
C=C=C(SC)/C(C)=C\CC,5
C=C=C(SC)C(C)/C=C/C,10
C/C=C/C1(C)C(C)=C1SC,53

---

isomer,energy
[BH3-][N+]#CC/C=C\O,0
O/C=C\CC1=[NH+][BH2-]1,41
[OH+]=CC1[BH2-]N[C]C1,80
[BH3-]/[NH+]=C1\CC1C=O,84
BN1[C]CC1CO,140